Calculated relative energies of isomers, kJ/mol (electronic energies, gas phase; best shapes found; machine-learned potential, ±1.4 kJ/mol)

| isomer | energy |
|---|---|
| COC(=O)C(C)OC | 0 |
| COC(C)C(=O)CO | 36 |
| CO[C@H](C)[C@@H](O)C=O | 46 |
| CO/C(C)=C(/O)CO | 87 |
| CO[C@H](C)[C@]1(O)CO1 | 115 |